Computed reactions and barriers (gas phase, electronic energies; products apart; closed-shell steps only; from a machine-learned potential)

reactant: CC(O)[CH2:1][N:2]1CCC[O:3]1
product: CC(O)/[CH:1]=[N:2]/CCC[OH:3]
bonds: broken C1–H4, N2–O3; formed O3–H4
barrier: 58.6 ± 0.6 kcal/mol
reaction energy: -25.4 ± 0.6 kcal/mol

---

reactant: CN1P[N:1](C)C1[SH:2]
product: CN1P[NH+:1](C)C1[S-:2]
bonds: broken S2–H3; formed N1–H3
barrier: 25.6 ± 0.5 kcal/mol
reaction energy: +12.0 ± 0.5 kcal/mol

reactant: C[N:1]1[PH:2][N:3]([CH3:4])[CH:5]1S
product: C/[N:1]=[CH:5]/S.[PH2:2][N:3]=[CH2:4]
bonds: broken N1–P2, N3–C5, C4–H6; formed P2–H6
barrier: 71.2 ± 0.7 kcal/mol
reaction energy: +20.8 ± 0.5 kcal/mol

reactant: C[N:3]1P[N:2]([CH3:1])[CH:4]1S
product: C[N:3](P/[N:2]=[CH:4]/S)[CH3:1]
bonds: broken C1–N2, N3–C4; formed C1–N3
barrier: 86.0 ± 0.6 kcal/mol
reaction energy: -14.1 ± 0.5 kcal/mol

---

reactant: CC(Cl)=[C:1]=C[CH2:2][Br:3]
product: C/C(Cl)=[C:1](/C=[CH2:2])[Br:3]
bonds: broken C2–Br3; formed C1–Br3
barrier: 45.9 ± 2.1 kcal/mol
reaction energy: -14.5 ± 0.5 kcal/mol

reactant: C[C:1](=C=C[CH2:3]Br)[Cl:2]
product: C[C:1]#C/C=[CH:3]/Br.[ClH:2]
bonds: broken C1–Cl2, C3–H4; formed Cl2–H4
barrier: 54.1 ± 0.5 kcal/mol
reaction energy: +15.3 ± 0.5 kcal/mol

reactant: BrCC=C=[C:2]([CH3:1])[Cl:3]
product: BrCC=C=[C:2]=[CH2:1].[ClH:3]
bonds: broken C1–H4, C2–Cl3; formed Cl3–H4
barrier: 62.8 ± 0.5 kcal/mol
reaction energy: +26.1 ± 0.5 kcal/mol